Computed barriers for different R in [R]CC(=O)OC(C)=O with hydrogen sulfide (addition) (gas phase, no zero-point energy; relative to separate molecules; lowest routes found; machine-learned potential, ±0.8 kcal/mol)

R = 4-chlorophenyl: CC(=O)OC(=O)Cc1ccc(Cl)cc1.S → CC(O)(S)OC(=O)Cc1ccc(Cl)cc1

| R | barrier (kcal/mol) | reaction energy (kcal/mol) |
|---|---|---|
| aminomethyl | 39 | -2 |
| isopropyl | 40 | -6 |
| 4-chlorophenyl | 42 | -6 |
| difluoromethyl | 41 | -5 |
| formyl | 42 | -5 |
| methoxymethyl | 43 | -5 |
| acetyl | 43 | -4 |